Calculated relative energies of isomers, kJ/mol (gas phase, no zero-point energy; best shapes found; ±3 kJ/mol)

isomer,energy
S=C1O[C@H]2C[C@](Br)(C[C@@H]2Cl)O1,0
O=C[C@]1(CBr)C[C@H](Cl)C(=S)O1,32
S=C1O[C@@H]2[C@@H](Cl)C[C@]2(CBr)O1,46
O=C(S)OC1(CBr)C=C(Cl)C1,62
O=C(S)O[C@H]1C(CBr)=C[C@@H]1Cl,62
OC(=S)O[C@H]1/C(=C/Br)C[C@@H]1Cl,90
OC(=S)OC1(CBr)C=C(Cl)C1,102

isomer,energy
FCC1CCCNC1,0
C=C(CF)CCCN,65
C=CCC(CN)CF,65
C=NCCCCCF,68

isomer,energy
O=C(Cl)O[BH-]1C=CN=[S+]1,0
O=C(Cl)ON1C=CBS1,134
O=C(Cl)O/N=C/C=B/S,218

isomer,energy
C/C(O)=C1/CCNC1=O,0
C=C(C(C)=O)C(=O)NC,34
C=C(C(C)=O)/C(O)=N\C,112
CC(=O)C1(C)C(=O)N1C,172